Loss of formaldehyde, calculated (electronic energies, gas phase; products apart; closed-shell steps only; machine-learned potential, ±0.7 kcal/mol)

(reaction energy; kcal/mol)
- C=CCCC(=N)OCO → C=CCCC(N)=O.C=O: +2
- C=CC(/C=C/C)(CP)OC → C/C=C(/C=C/C)CP.C=O: +3
- N=C(CC1CO1)OCOC(F)(F)F → C=O.N=C(CC1CO1)OC(F)(F)F: +20
- C/C=C(\N)C(C)(C=O)CC → C=C(CC)/C(N)=C/C.C=O: +29
- CCC(OC)(OC)C(C)Br → C=O.CC[C@H](OC)[C@H](C)Br: +15
- COC(=N)CC(=O)OC → C=O.COC(=N)C[C]O: +85